Easiest computed reactions found for C/C=C/S(C)(=O)=O, by partner (gas phase, no zero-point energy; relative to separate molecules; closed-shell steps only; machine-learned potential, ±0.6 kcal/mol)

hydrogen cyanide: CC(C#N)C=S(C)(=O)O, barrier 49.5 kcal/mol, ΔE 16.5 kcal/mol
pyridine: C[C@H]1[C@H](S(C)(=O)=O)[C@@H]2C=C[C@H]1N=C2, barrier 27.8 kcal/mol, ΔE -5.5 kcal/mol
hydrogen sulfide: CC(S)C=S(C)(=O)O, barrier 31.9 kcal/mol, ΔE 23.4 kcal/mol
ammonia: CC(N)C=S(C)(=O)O, barrier 30.1 kcal/mol, ΔE 28.2 kcal/mol
hydroxylamine: C/C=C/S(C)(=O)(O)NO, barrier 52.5 kcal/mol, ΔE 46.1 kcal/mol
furan: C[C@H]1[C@H](S(C)(=O)=O)[C@H]2C=C[C@@H]1O2, barrier 20.1 kcal/mol, ΔE -14.7 kcal/mol